Calculated reaction energies (gas phase, no zero-point energy; reactants and products apart; machine-learned potential, ±0.03 eV)

reactant: CC(=[O:3])[OH:4].CN(C)[C:2]1=[CH:1]CC1
product: CC([O:3][C:2]1(N(C)C)CC[CH2:1]1)=[O:4]
bonds: broken O4–H5; formed C1–H5, C2–O3
reaction energy: -0.73 eV

reactant: CN(C)[C:2]1=[CH:1]CC1.OC([CH3:3])=[O:4]
product: CN(C)[C@H:2]1CC[C@@H:1]1[O:4]C(O)=[CH2:3]
bonds: broken C3–H5; formed C1–O4, C2–H5
reaction energy: 0.55 eV

---

reactant: C(C1=CCC1)#[CH:1].[NH3:2]
product: [C-](/C1=CCC1)=[CH:1]\[NH3+:2]
bonds: formed C1–N2
reaction energy: 1.51 eV

reactant: C(C1=[CH:1]CC1)#[CH:2].[NH3:3]
product: C(=C1CC[CH2:1]1)=[CH:2][NH2:3]
bonds: broken N3–H4; formed C1–H4, C2–N3
reaction energy: -0.73 eV

---

reactant: CS(C1=[CH:1]CC1)=[O:2].[NH3:3]
product: C[S+]([C-]1CC[CH:1]1[NH2:3])[OH:2]
bonds: broken N3–H4; formed C1–N3, O2–H4
reaction energy: 0.33 eV

reactant: CS(=O)[C:2]1=[CH:1]CC1.[NH3:3]
product: CS(=O)[C:2]1([NH2:3])CC[CH2:1]1
bonds: broken N3–H4; formed C1–H4, C2–N3
reaction energy: -1.06 eV

---

reactant: COC(=O)[C:2]1=[CH:1]CC1.[NH3:3]
product: COC(=O)[C@@H:2]1CC[C@H:1]1[NH2:3]
bonds: broken N3–H4; formed C1–N3, C2–H4
reaction energy: -0.85 eV

reactant: CO[C:1](C1=CCC1)=[O:2].[NH3:3]
product: CO[C:1](C1=CCC1)([OH:2])[NH2:3]
bonds: broken N3–H4; formed C1–N3, O2–H4
reaction energy: 0.28 eV

reactant: C[O:2][C:1](=O)C1=CCC1.[NH3:3]
product: C[OH:2].O=[C:1](C1=CCC1)[NH2:3]
bonds: broken C1–O2, N3–H4; formed C1–N3, O2–H4
reaction energy: 0.18 eV

reactant: COC(=O)[C:2]1=[CH:1]CC1.[NH3:3]
product: COC(=O)[C:2]1([NH2:3])CC[CH2:1]1
bonds: broken N3–H4; formed C1–H4, C2–N3
reaction energy: -0.84 eV